Loss of fluoromethane: 6 computed examples (gas phase, electronic energies; relative to separate molecules; products apart, ions in contact; closed-shell steps only; machine-learned potential)

barrier, reaction energy in kcal/mol
- COCC(=O)CF → CF.COC=C=O: 85.2 ± 0.5, 36.6 ± 0.5
- C/C=C\CCF → C=CC=C.CF: 81.3 ± 2.0, 23.8 ± 0.4
- CNC(C)(C)CF → CF.CN=C(C)C: 81.9 ± 2.1, 18.2 ± 0.5
- C=[N+](C)[O-].CC(=O)C(F)F → C/C([O-])=C\F.C=[N+]=O.CF: 98.0 ± 2.1, 57.4 ± 2.1
- CC(=O)CF → C=C=O.CF: 92.9 ± 0.3, 27.8 ± 0.3
- O=CCCF → C=C=O.CF: 92.6 ± 0.3, 23.0 ± 0.3